Isomers, calculated energies in kJ/mol (electronic energies, gas phase; best shapes found)

C#C[C@@H]1SSN[C@]1(C)O < C/C(O)=N/SC=C=CS < C#C[C@H](S)[C@@](C)(O)N=S < C#C[CH-][SH+]S/N=C(/C)O < C#C[C@H](S)[C@@](C)([O-])[NH+]=S
0, 17 ± 9, 134 ± 9, 181 ± 9, 247 ± 9

C=NCC(F)CN < CN1CC(F)CN1 < CN1CC(CF)N1
0, 51 ± 2, 144 ± 2

CS[C@H](C)[Si@@](N)(S)C(C)C < CS[C@H](C)[Si@H](N)SC(C)C < CC[Si](SC)(SN)C(C)C < CS[C@H](C)[Si@H](SN)C(C)C
0, 41 ± 3, 67 ± 3, 174 ± 3

CC1=CSC(C=N)N1C < CN1CC(=N)C1(C)C=S < C/C(=C/S)N(C)C=C=N < C#CNC(S)/C(C)=N\C
0, 89 ± 3, 126 ± 3, 158 ± 3

N=CCC(=O)Cl < O=C(Cl)C1CN1 < C=C(Cl)/C=[NH+]\[O-] < C=C1ONC1Cl < Cl[C@]12C[C@H]1NO2
0, 60 ± 2, 241 ± 2, 270 ± 2, 347 ± 2

C/C=N/N(C)CC(=O)S < C/N=N\C(C)OC(C)=S < C=C(S)OC(C)/N=N\C < C=C([S-])OC(C)/[NH+]=N\C
0, 60 ± 3, 130 ± 3, 192 ± 3